Loss of hydrogen, calculated (gas phase, no zero-point energy; relative to separate molecules; closed-shell steps only; machine-learned potential)

(barrier; kcal/mol)
BC.O=CCl>>CBCl.[C-]#[O+].[H][H]  11.2 ± 0.4
C[BH-](C)[NH2+]CNC(C)=O>>CB(C)NCNC(C)=O.[H][H]  40.3 ± 0.6
C=O.O=CO>>O=CO.[C-]#[O+].[H][H]  53.1 ± 0.4
C#N.O=C[SiH3]>>N#C[SiH3].[C-]#[O+].[H][H]  60.6 ± 0.3
CS/C(O)=C(/C)N>>C=C(N)C(=O)SC.[H][H]  60.7 ± 0.5
O=C[SiH3]>>O=C=[SiH2].[H][H]  67.5 ± 0.4
BrC1=NCOCN1>>BrC1=NCOC=N1.[H][H]  70.1 ± 0.5
C=O.N>>N.[C-]#[O+].[H][H]  73.2 ± 0.3
O=CO>>O=C=O.[H][H]  75.5 ± 0.2
NC=O>>N=C=O.[H][H]  85.1 ± 0.4
NOC(F)OCO>>NOC(F)OC=O.[H][H]  93.4 ± 0.5
C=NF>>[C-]#[N+]F.[H][H]  99.0 ± 0.2